Reactions found by calculation (gas phase, no zero-point energy; relative to separate molecules; products apart, ions in contact; closed-shell steps only)

reactant: COC(SN(C)[NH2:3])[S:1][CH:2]=O
product: COC(SN(C)[NH:3][CH:2]=O)[SH:1]
bonds: broken S1-C2, N3-H4; formed S1-H4, C2-N3
reaction energy: -6.9 ± 0.7 kcal/mol
barrier: 34.1 ± 0.7 kcal/mol

reactant: COC(SC=O)[S:1][N:2](C)N
product: COC(SC=O)[S-:1].C[N:2]=[NH2+]
bonds: broken S1-N2
reaction energy: +24.1 ± 0.7 kcal/mol
barrier: 38.0 ± 0.7 kcal/mol

reactant: CO[CH:1](SC=O)[S:2][N:3](C)N
product: CO[C:1](SC=O)=[S:2].C[NH:3]N
bonds: broken C1-H4, S2-N3; formed N3-H4
reaction energy: -1.2 ± 0.7 kcal/mol
barrier: 47.5 ± 0.7 kcal/mol

reactant: CN(N)S[CH:3]([O:2][CH3:1])[S:4]C=[O:5]
product: C(=[S:4])[O:5][CH3:1].CN(N)S[CH:3]=[O:2]
bonds: broken C1-O2, C3-S4; formed C1-O5
reaction energy: +6.6 ± 0.7 kcal/mol
barrier: 80.2 ± 0.7 kcal/mol


reactant: C=[N:1][O:2][CH:3](C)[SiH2:4]O
product: C=[N:1][SiH2:4]O.C[CH:3]=[O:2]
bonds: broken N1-O2, C3-Si4; formed N1-Si4
reaction energy: -30.1 ± 0.5 kcal/mol
barrier: 45.5 ± 0.5 kcal/mol

reactant: CC([SiH2]O)[O:3][N:2]=[CH2:1]
product: CC([SiH2]O)[OH:3].[CH:1]#[N:2]
bonds: broken C1-H4, N2-O3; formed O3-H4
reaction energy: -22.7 ± 0.5 kcal/mol
barrier: 46.3 ± 2.1 kcal/mol

reactant: O[SiH2][CH:3]([O:2]N=[CH2:1])[CH3:4]
product: N([CH3:1])=[O:2].O[SiH2][CH:3]=[CH2:4]
bonds: broken O2-C3, C4-H5; formed C1-H5
reaction energy: +29.1 ± 0.5 kcal/mol
barrier: 55.5 ± 0.5 kcal/mol


reactant: CC(C)[C:1](C)(CF)[CH2:2][OH:3]
product: CC(C)[CH:1](C)CF.[CH2:2]=[O:3]
bonds: broken C1-C2, O3-H4; formed C1-H4
reaction energy: +18.6 ± 0.6 kcal/mol
barrier: 92.4 ± 0.6 kcal/mol

reactant: CC(C)[C:1](CO)([CH3:2])[CH2:3]F
product: CC(C)[C@@H:1](CO)[C@H:3](F)[CH3:2]
bonds: broken C1-C2, C3-H4; formed C1-H4, C2-C3
reaction energy: -3.3 ± 0.6 kcal/mol
barrier: 134.6 ± 0.6 kcal/mol


reactant: CC[C:1](S)(C1=[CH:4]S1)[S:2]C#[N:3]
product: CC/[C:1](S)=C1/S[CH:4]1[N:3]=C=[S:2]
bonds: broken C1-S2; formed N3-C4
reaction energy: -30.0 ± 0.7 kcal/mol
barrier: 14.8 ± 0.7 kcal/mol

reactant: CCC(SC#N)([SH:1])[C:2]1=C[S:3]1
product: CCC1(SC#N)[S:1]/[C:2]1=C\[SH:3]
bonds: broken S1-H4, C2-S3; formed S1-C2, S3-H4
reaction energy: -26.6 ± 0.7 kcal/mol
barrier: 27.0 ± 2.1 kcal/mol

reactant: C[CH2:1][C:2](S)(C1=CS1)[S:3]C#[N:4]
product: C(=[S:3])=[NH:4].C/[CH:1]=[C:2](/S)C1=CS1
bonds: broken C1-H5, C2-S3; formed N4-H5
reaction energy: +10.9 ± 0.7 kcal/mol
barrier: 41.6 ± 0.7 kcal/mol


reactant: NC[C@H:1]1CCC(=[O:2])[C@@H:3](F)[O:4]1
product: NC[C:1](CC/C([OH:2])=[CH:3]\F)=[O:4]
bonds: broken C1-H5, C3-O4; formed O2-H5
reaction energy: +13.1 ± 0.7 kcal/mol
barrier: 71.5 ± 0.7 kcal/mol


reactant: C=CC(F)(Cl)[SH:1].CCNC(=[CH2:2])[OH:3]
product: C=CC(F)(Cl)[SH:1].CCNC([CH3:2])=[O:3]
bonds: broken S1-H4, O3-H5; formed S1-H5, H4-C2
reaction energy: -25.9 ± 0.8 kcal/mol
barrier: 3.9 ± 0.8 kcal/mol


reactant: CC(/C(=C\[SH:2])NP)=[O:1]
product: C/C(=C(/C=[S:2])NP)[OH:1]
bonds: broken S2-H3; formed O1-H3
reaction energy: +1.5 ± 0.6 kcal/mol
barrier: 7.3 ± 0.6 kcal/mol

reactant: C[C:1](/C(=C\S)N[PH2:3])=[O:2]
product: C[CH:1]1/C(=C\S)N[PH:3][O:2]1
bonds: broken P3-H4; formed C1-H4, O2-P3
reaction energy: -16.6 ± 0.6 kcal/mol
barrier: 63.6 ± 0.6 kcal/mol

reactant: CC(=O)/C(=[CH:1]\S)[NH:2]P
product: CC(=O)/C([CH2:1]S)=[N:2]\P
bonds: broken N2-H3; formed C1-H3
reaction energy: +1.3 ± 0.6 kcal/mol
barrier: 64.0 ± 0.6 kcal/mol


reactant: C/C(=N/[CH:2](C#CN)[NH2:3])[NH2:1]
product: CC(/N=[CH:2]/C#CN)=[NH:1].[NH3:3]
bonds: broken N1-H4, C2-N3; formed N3-H4
reaction energy: +14.6 ± 0.6 kcal/mol
barrier: 27.1 ± 0.6 kcal/mol

reactant: C/C([NH2:1])=[N:2]/C(N)[C:3]#[C:4]N
product: CC(=[NH:1])[N:2]1C(N)/[C:3]1=[CH:4]\N
bonds: broken N1-H5; formed N2-C3, C4-H5
reaction energy: +6.2 ± 0.6 kcal/mol
barrier: 52.0 ± 0.6 kcal/mol

reactant: N/C([CH3:1])=[N:2]\C(N)[C:3]#[C:4]N
product: NC(=[CH2:1])[N:2]1C(N)/[C:3]1=[CH:4]\N
bonds: broken C1-H5; formed N2-C3, C4-H5
reaction energy: +12.8 ± 0.6 kcal/mol
barrier: 58.4 ± 0.6 kcal/mol

reactant: NC#CC(N)/[N:2]=C(\N)[CH3:1]
product: NC#CC(N)[NH:2]C(N)=[CH2:1]
bonds: broken C1-H3; formed N2-H3
reaction energy: +10.4 ± 0.6 kcal/mol
barrier: 62.5 ± 0.6 kcal/mol

reactant: C/[C:1](N)=[N:2]/C(N)[C:3]#C[NH2:4]
product: C[C@H:1](N)[N:2]1[C@H](N)[C:3]1=C=[NH:4]
bonds: broken N4-H5; formed C1-H5, N2-C3
reaction energy: +25.2 ± 0.6 kcal/mol
barrier: 71.1 ± 0.7 kcal/mol

reactant: C/C(N)=N/C(N)[C:1]#C[NH2:2]
product: C/C(N)=N/C(N)[CH:1]=C=[NH:2]
bonds: broken N2-H3; formed C1-H3
reaction energy: -14.6 ± 0.6 kcal/mol
barrier: 74.4 ± 0.6 kcal/mol


reactant: FC(F)(F)O/[CH:1]=C/[CH2:2][O:3]C=[CH2:4]
product: FC(F)(F)O[CH:1](C=[CH2:2])[CH2:4]C=[O:3]
bonds: broken C2-O3; formed C1-C4
reaction energy: -16.8 ± 0.8 kcal/mol
barrier: 32.3 ± 0.8 kcal/mol

reactant: FC(F)(F)O/C=[CH:1]/[CH2:2][O:3]C=[CH2:4]
product: C(=[O:3])[CH3:4].FC(F)(F)OC=[C:1]=[CH2:2]
bonds: broken C1-H5, C2-O3; formed C4-H5
reaction energy: +21.4 ± 0.8 kcal/mol
barrier: 59.8 ± 0.8 kcal/mol

reactant: FC(F)(F)O/[CH:1]=C/[CH2:2]O[CH:3]=[CH2:4]
product: FC(F)(F)O[CH:1]1C=[CH:2]O[CH2:3][CH2:4]1
bonds: broken C2-H5; formed C1-C4, C3-H5
reaction energy: -25.6 ± 0.8 kcal/mol
barrier: 69.9 ± 0.8 kcal/mol


reactant: F[C@H]1CO[C@H]1[NH2:1].S[C@H]1C[C@@H]1[CH:3]=[CH2:2]
product: F[C@H]1CO[C@H]1[NH:1][CH2:2][CH2:3][C@H]1C[C@@H]1S
bonds: broken N1-H4; formed N1-C2, H4-C3
reaction energy: -16.6 ± 0.8 kcal/mol
barrier: 62.9 ± 0.8 kcal/mol


reactant: CC(C)[C:3](C(C)C(=[CH2:1])[CH3:2])=[S:4]
product: CC(C)[C@@H:3]1[C@H](C)C(=[CH2:2])[CH2:1][S:4]1
bonds: broken C2-H5; formed C1-S4, C3-H5
reaction energy: -12.1 ± 0.7 kcal/mol
barrier: 59.0 ± 2.1 kcal/mol

reactant: C=C(C)C(C)C(=[S:1])[CH:2](C)C
product: C=C(C)C(C)C([SH:1])=[C:2](C)C
bonds: broken C2-H3; formed S1-H3
reaction energy: +2.2 ± 0.7 kcal/mol
barrier: 61.3 ± 0.7 kcal/mol

reactant: CC(C(=[S:3])[CH:4](C)C)[C:2](C)=[CH2:1]
product: C[C@H]1C(=[C:4](C)C)[S:3][CH2:1][C@H:2]1C
bonds: broken C4-H5; formed C1-S3, C2-H5
reaction energy: -17.9 ± 0.7 kcal/mol
barrier: 62.6 ± 0.7 kcal/mol

reactant: CC(C)C(=S)[CH:3](C)[C:2](C)=[CH2:1]
product: CC(C)C(=S)[C@:3]1(C)[CH2:1][C@H:2]1C
bonds: broken C3-H4; formed C1-C3, C2-H4
reaction energy: +5.3 ± 0.7 kcal/mol
barrier: 66.1 ± 2.1 kcal/mol

reactant: CC(=[CH2:1])[CH:2](C)[C:3](=S)[CH:4](C)C
product: CC([CH3:1])=[CH:2]C.C[C:4](C)=[C:3]=S
bonds: broken C2-C3, C4-H5; formed C1-H5
reaction energy: +26.0 ± 0.7 kcal/mol
barrier: 66.2 ± 0.7 kcal/mol


reactant: NC(/C=[CH:1]\CO[CH:2]=[CH2:3])=[O:4]
product: NC1=C[C@H:1]2CO[C@H:2]([CH2:3]2)[O:4]1
bonds: formed C1-C3, C2-O4
reaction energy: -8.8 ± 0.6 kcal/mol
barrier: 38.1 ± 0.6 kcal/mol